Computed reactions, easiest found (gas phase, no zero-point energy; products apart; closed-shell steps only)

**C=C(C)C#C/C(=N\C)OC**
1. C=NC(=C=CC(=C)C)OC; barrier 41.3 ± 0.7 kcal/mol   ΔE = 9.4 ± 0.7 kcal/mol  ([1,5] hydrogen shift)
2. C=C(C)C=C=C=NC.C=O; barrier 61.5 ± 0.7 kcal/mol   ΔE = 27.6 ± 0.7 kcal/mol  (loss of formaldehyde)

* * *

**COP(C)/C(C)=C(\C)O**
1. C/P=C(\C)C(C)O.C=O; barrier 61.8 ± 0.7 kcal/mol   ΔE = 37.1 ± 0.6 kcal/mol  (loss of formaldehyde)
2. COP(C)C(C)C(C)=O; barrier 62.3 ± 0.6 kcal/mol   ΔE = -7.1 ± 0.6 kcal/mol  ([1,3] hydrogen shift)
3. C/P=C(/C)C(C)O.C=O; barrier 63.3 ± 0.6 kcal/mol   ΔE = 39.5 ± 0.6 kcal/mol  (loss of formaldehyde)
4. C.C=C(O)/C(C)=P/OC; barrier 72.8 ± 0.6 kcal/mol   ΔE = 23.9 ± 0.6 kcal/mol  (loss of methane)
5. C=C=C(C)P(C)OC.O; barrier 83.9 ± 0.6 kcal/mol   ΔE = 30.8 ± 0.6 kcal/mol  (loss of water)
6. C.COP(C)C(C)=C=O; barrier 93.2 ± 0.7 kcal/mol   ΔE = 13.6 ± 0.6 kcal/mol  (loss of methane)

* * *

**C=NC1CSCC(F)=C1C**
1. C[C-]1C(F)=C[S+]2CNC1C2; barrier 48.6 ± 0.7 kcal/mol   ΔE = 30.9 ± 0.7 kcal/mol
2. C=C=C(F)CSC/C=N/C; barrier 69.7 ± 0.7 kcal/mol   ΔE = 36.2 ± 0.7 kcal/mol
3. C=N[C@H](C=S)[C@@H](C)C(=C)F; barrier 73.5 ± 0.8 kcal/mol   ΔE = 21.1 ± 0.7 kcal/mol
4. C=NC(=C)/C(C)=C(/F)CS; barrier 78.7 ± 0.7 kcal/mol   ΔE = 16.2 ± 0.7 kcal/mol
5. FC1=C2CCNC2CSC1; barrier 93.6 ± 0.7 kcal/mol   ΔE = -12.5 ± 0.7 kcal/mol
6. CC1=C(F)[C@H]2CN[C@@H]1CS2; barrier 94.7 ± 0.7 kcal/mol   ΔE = -9.1 ± 0.7 kcal/mol

* * *

**C#CC(C)(C)CSNC**
1. CNSCC=C=C(C)C; barrier 71.4 ± 2.1 kcal/mol   ΔE = -4.0 ± 0.6 kcal/mol  ([1,3] shift of a group)